CS(=O)(=O)CBr with 6 partners: lowest computed barriers found (gas phase, electronic energies; reactants and products apart; closed-shell steps only; ±3 kJ/mol)

| partner | products | barrier (kJ/mol) | reaction energy (kJ/mol) |
|---|---|---|---|
| hydroxyborane | C[SH](=O)(CBr)OBO | 134 | 30 |
| methyl hydroperoxide | COOS(C)(=O)(O)CBr | 171 | 155 |
| vinyl alcohol | C=S(=O)(O)CBr.CC=O | 173 | 152 |
| cyclopentadiene | CS(=O)(=O)[C@H](Br)[C@@H]1C=CCC1 | 178 | -93 |
| ethanol | CCOS(C)(=O)(O)CBr | 199 | 184 |
| hydrogen chloride | CS(=O)O.ClCBr | 271 | 48 |